Easiest reactions found, calculated (gas phase, no zero-point energy; ±3 kJ/mol)

reactant: C=C(N)N=C=C=C=NC
product: C/N=C1\C#CN=C(N)C1
barrier: 190 kJ/mol
reaction energy: 44 kJ/mol

reactant: C=C(N)N=C=C=C=NC
product: CN1[C]C#CN=C(N)C1
barrier: 220 kJ/mol
reaction energy: 172 kJ/mol